Easiest reactions found, calculated (electronic energies, gas phase; reactants and products apart; machine-learned potential)

{
  "reactant": "C=C(/C=C1\\CO1)C(=O)CC",
  "reactions_kcal_mol": [
    {
      "product": "CCC(=O)C1=CC(=O)CC1",
      "reaction_energy": -55,
      "barrier": 27,
      "error": 1,
      "type": "[1,5] shift of a group"
    }
  ]
}

* * *

{
  "reactant": "C=C1SN2OC12.C=NC(S)CS",
  "reactions_kcal_mol": [
    {
      "product": "SC/C(S)=N/CC[C@H]1SN2O[C@H]12",
      "reaction_energy": -34,
      "barrier": 31,
      "error": 1,
      "type": "addition"
    }
  ]
}

* * *

{
  "reactant": "C=C([SiH3])[N+]1=C(F)S[BH2-]C1OC",
  "reactions_kcal_mol": [
    {
      "product": "C=C([SiH3])/N=C(\\F)SBCOC",
      "reaction_energy": 2,
      "barrier": 29,
      "error": 1
    },
    {
      "product": "CO[C@H]1[BH2-]S[C@@]2(F)CC([SiH3])=[N+]12",
      "reaction_energy": 21,
      "barrier": 57,
      "error": 1,
      "type": "ring closure (ring of 4)"
    },
    {
      "product": "C.C=C1[SiH2]OC2[BH2-]SC(F)=[N+]12",
      "reaction_energy": -31,
      "barrier": 72,
      "error": 1,
      "type": "loss of methane"
    },
    {
      "product": "C=C[SiH3].COC1=NC(F)=[S+][BH2-]1",
      "reaction_energy": 1,
      "barrier": 86,
      "error": 1
    }
  ]
}

* * *

{
  "reactant": "C[C@H]1[C@@]2(C)CO[C@@]12F",
  "reactions_kcal_mol": [
    {
      "product": "C=C(C)C(C)C(=O)F",
      "reaction_energy": -48,
      "barrier": 35,
      "error": 1
    },
    {
      "product": "C/C=C(/F)C1(C)CO1",
      "reaction_energy": -9,
      "barrier": 69,
      "error": 2
    },
    {
      "product": "C=O.CC1=C(F)C1C",
      "reaction_energy": 36,
      "barrier": 83,
      "error": 1,
      "type": "retro-[2+2] cycloaddition"
    }
  ]
}

* * *

{
  "reactant": "C[C@](F)(CBr)[C@@]1(O)N[C@H]1O",
  "reactions_kcal_mol": [
    {
      "product": "C[C@](F)(CBr)[C@](N)(O)C=O",
      "reaction_energy": -18,
      "barrier": 43,
      "error": 1
    }
  ]
}

* * *

{
  "reactant": "B[Si](C)(NC=C)NC=N",
  "reactions_kcal_mol": [
    {
      "product": "B[Si](C)(/N=C/N)NC=C",
      "reaction_energy": 0,
      "barrier": 45,
      "error": 1,
      "type": "[1,3] hydrogen shift"
    },
    {
      "product": "B[Si](C)(N)NC=C.C#N",
      "reaction_energy": 14,
      "barrier": 72,
      "error": 1,
      "type": "loss of hydrogen cyanide"
    },
    {
      "product": "B[Si](C)(/N=C/C)NC=N",
      "reaction_energy": 1,
      "barrier": 72,
      "error": 1,
      "type": "[1,3] hydrogen shift"
    }
  ]
}